Calculated reaction energies (gas phase, no zero-point energy; reactants and products apart; closed-shell steps only)

reaction, reaction energy (kcal/mol)
CCN(C)CNSC >> C=NSC.CCNC  16.2 ± 0.6
CCN(C)CNSC >> C=S.CCN(C)CN  17.5 ± 0.6
CCN(C)CNSC >> C=C.CNCNSC  21.3 ± 0.6
CC(C)(N)NO >> CC(C)=NO.N  3.6 ± 0.4
CC(C)(N)NO >> CC(C)=N.NO  18.2 ± 0.4
CC(C)(N)NO >> CC1(C)NN1.O  7.2 ± 0.4
CC(C)(N)NO >> CNC(C)(N)O  -32.0 ± 0.4
CC(C)(N)NO >> CC(C)(O)NN  -11.5 ± 0.4
CC(C)(N)NO >> C=C(C)NO.N  18.8 ± 0.4
CC(C)(N)NO >> CC(C)N.N=O  35.4 ± 0.4
NN1COCC=C1F >> C=C/C(F)=N/N.C=O  10.2 ± 0.6
NN1COCC=C1F >> N=[N+]1COCC[C-]1F  13.4 ± 0.6
NN1COCC=C1F >> FC1=CCOC=N1.N  -19.8 ± 0.6
CC/C=C(/F)C(N)CF >> C=C(N)/C(F)=C\CC.F  6.3 ± 0.6
CC/C=C(/F)C(N)CF >> CC/C=C(F)\C=C/F.N  14.9 ± 0.6
CC/C=C(/F)C(N)CF >> CC/C=C(/F)C([NH3+])[CH-]F  70.0 ± 0.6
CC/C=C(/F)C(N)CF >> CC/C=C(/F)C=N.CF  19.4 ± 0.6
CC/C=C(/F)C(N)CF >> CCC[C@@]1(F)N[C@@H]1CF  6.5 ± 0.6
CBC(C)CC >> BC.C/C=C/C  30.4 ± 0.4
CBC(C)CC >> BC.C/C=C\C  31.4 ± 0.4
CBC(C)CC >> CBCCCC  -0.8 ± 0.4
CBC(C)CC >> CCCB(C)C  -12.5 ± 0.4
CBC(C)CC >> B=C.CCCC  46.5 ± 0.4
CBC(C)CC >> C.C=C(C)BC  14.5 ± 0.4
C=C(/N=C/C)C(C)(C)N >> C=C=NCC.CC(C)=N  28.0 ± 0.6
C=C(/N=C/C)C(C)(C)N >> C/C=N/C1(C)NC1(C)C  10.0 ± 0.6
C=C(/N=C/C)C(C)(C)N >> C/C=N/[C@@]1(C)C[C@@]1(C)N  9.3 ± 0.6
C=C(/N=C/C)C(C)(C)N >> CC1=NC(C)NC1(C)C  -19.4 ± 0.6
CC1=NCC(C)(C)N1 >> C=N[C-](C)[NH+]=C(C)C  53.6 ± 0.6
CC1=NCC(C)(C)N1 >> C=C(C)C/N=C(/C)N  16.5 ± 0.6
CC1=NCC(C)(C)N1 >> C=C1[N-]CC(C)(C)[NH2+]1  53.2 ± 0.6
CC1=NCC(C)(C)N1 >> C.CC1=NC(C)=NC1  12.8 ± 0.6
C#CN1CC1N=O >> C#C[N-]CC=[N+]=O  8.8 ± 2.1
C#CN1CC1N=O >> O=CC1=NCC=N1  -106.3 ± 0.5
C#CN1CC1N=O >> C#CN1C/C1=N\O  -2.0 ± 0.5
C/C(C=O)=N/O.C=C1CC1=C=S >> C[C@](C=O)(N=O)[C@]1(C)CC1=C=S  -17.2 ± 0.8
OC1C=C(F)NO1 >> [O-]/[NH+]=C(F)\C=C/O  -2.6 ± 0.5
OC1C=C(F)NO1 >> N=C(F)CC(=O)O  -67.2 ± 0.5
OC1C=C(F)NO1 >> N=C(F)[C@@H]1O[C@@H]1O  -28.2 ± 0.5
OC1C=C(F)NO1 >> Fc1ccon1.O  -14.3 ± 0.5
OC1C=C(F)NO1 >> Oc1cc(F)no1.[H][H]  3.4 ± 0.5
OC1C=C(F)NO1 >> OC1(F)C=CON1  -10.2 ± 0.5
OC1C=C(F)NO1 >> [O-]/[NH+]=C(F)/C=C/O  9.9 ± 0.5
OC1C=C(F)NO1 >> N=C(F)/C=C\OO  24.5 ± 0.5
CSN=C=NC=N >> C#N.CSNC#N  5.1 ± 0.5
CSN=C=NC=N >> C=S.N#CNC=N  9.5 ± 0.5
CSN=C=NC=N >> CSC1=NN1C=N  36.7 ± 0.5
CSN=C=NC=N >> C#N.CSN=C=N  7.5 ± 0.5
CSN=C=NC=N >> C=S.N=C=NC=N  20.0 ± 0.5
CSN=C=NC=N >> CSN=C=N.[C-]#[NH+]  22.8 ± 0.5
CNC(C#CB(C)N)CF >> C=N.CB(N)C=C=CCF  21.0 ± 0.7
CNC(C#CB(C)N)CF >> C=C(C#CB(C)N)NC.F  3.8 ± 0.7
CNC(C#CB(C)N)CF >> C#CB(C)N.C/N=C/CF  21.1 ± 0.7
CNC(C#CB(C)N)CF >> C#CB(C)N.C/N=C\CF  24.7 ± 0.7
CNC(C#CB(C)N)CF >> CNC(/C=C1/CB1N)CF  27.5 ± 0.7
CNC(C#CB(C)N)CF >> CN[C@@H]1/C(=C\B(C)N)[C@@H]1F  14.1 ± 0.7